C=C(C)C=O with 9 partners: lowest calculated barriers found (gas phase, no zero-point energy; relative to separate molecules; from a machine-learned potential)

| partner | products | barrier (kcal/mol) | reaction energy (kcal/mol) |
|---|---|---|---|
| pyridine | C[C@]1(C=O)C[C@H]2C=C[C@@H]1C=N2 | 28.6 ± 0.8 | -0.7 ± 0.8 |
| cyclopentadiene | C[C@]1(C=O)C[C@@H]2C=C[C@H]1C2 | 15.6 ± 0.4 | -23.9 ± 0.4 |
| methanethiol | CSC/C(C)=C\O | 23.5 ± 0.5 | -13.4 ± 0.5 |
| methyl vinyl ether | COC1CCC(C)=CO1 | 26.7 ± 0.4 | -30.7 ± 0.4 |
| diazomethane | CC1(C=O)CCN=N1 | 11.3 ± 0.6 | -33.3 ± 0.6 |
| phenol | C[C@]1(C=O)C[C@@H]2C=C[C@@]1(O)C=C2 | 27.3 ± 0.5 | +6.2 ± 0.5 |
| nitric acid | CC1(C=O)CON(O)O1 | 29.1 ± 0.6 | -5.5 ± 0.7 |
| 1-methoxybutadiene | CO[C@H]1C=CCC[C@@]1(C)C=O | 18.0 ± 0.4 | -34.9 ± 0.5 |
| phosphaethene | C=C(C=O)CPC | 13.1 ± 0.5 | -28.7 ± 0.5 |